Easiest reactions found, calculated (gas phase, no zero-point energy; products apart, ions in contact; machine-learned potential, ±3 kJ/mol)

Reactions of CC([O-])(O)CS(C)(=O)=O
→ C=S(=O)([O-])CC(C)(O)O: barrier 33 kJ/mol   ΔE 16 kJ/mol  ([1,5] hydrogen shift)
→ C=S(C)(=O)[O-].CC(=O)O: barrier 75 kJ/mol   ΔE 49 kJ/mol  (dissociation)
→ CC(O)(O)C=S(C)(=O)[O-]: barrier 153 kJ/mol   ΔE 37 kJ/mol  ([1,3] hydrogen shift)
→ CC1(O)CO1.CS(=O)[O-]: barrier 156 kJ/mol   ΔE 45 kJ/mol
→ [CH2-]C(O)(O)CS(C)(=O)=O: barrier 217 kJ/mol   ΔE 146 kJ/mol  ([1,3] hydrogen shift)
→ COC(C)(O)CS(=O)[O-]: barrier 267 kJ/mol   ΔE -17 kJ/mol  ([1,4] shift of a group)
Reactions of C=C1C=CCN1C(C)(O)Br
→ Br.C=C1C=CCN1C(C)=O: barrier 23 kJ/mol   ΔE -14 kJ/mol  (loss of hydrogen bromide)
→ Br.CC(=O)n1cccc1C: barrier 115 kJ/mol   ΔE -76 kJ/mol  (loss of hydrogen bromide)
→ C=C1C=CCN1.CC(=O)Br: barrier 168 kJ/mol   ΔE 32 kJ/mol
→ C=C(Br)N1CC=CC1=C.O: barrier 286 kJ/mol   ΔE 84 kJ/mol  (loss of water)
→ C=C1C[C@@H]2CN1[C@@](C)(Br)O2: barrier 303 kJ/mol   ΔE 31 kJ/mol
→ Cc1cccn1C(C)(O)Br: barrier 326 kJ/mol   ΔE -64 kJ/mol  ([1,5] hydrogen shift)